Calculated reaction path (gas phase, electronic energies; ±2 kJ/mol)

CO[C@@]1(C)NN[C@@H]1C → C=C1NNC1C.CO (loss of methanol)

Reactant (Å):
C 1.902 1.205 0.639
O 0.586 1.029 1.124
C -0.133 -0.040 0.520
C 0.543 -1.372 0.724
N -1.512 0.025 0.997
N -1.912 0.872 -0.170
C -0.674 0.382 -0.864
C -0.997 -0.725 -1.835
H 2.254 2.158 1.026
H 2.571 0.415 0.984
H 1.929 1.237 -0.454
H 0.721 -1.528 1.788
H 1.494 -1.431 0.197
H -0.105 -2.167 0.361
H -1.585 0.546 1.865
H -1.715 1.835 0.097
H -0.106 1.182 -1.339
H -0.088 -1.213 -2.190
H -1.634 -1.467 -1.358
H -1.531 -0.321 -2.693

Transition state (Å), 243 kJ/mol above it:
C 1.918 1.676 0.018
O 0.985 1.259 0.950
C -0.380 -0.640 0.563
C 0.733 -1.312 1.147
N -1.418 -0.055 1.111
N -1.732 0.808 -0.017
C -0.751 -0.079 -0.784
C -1.453 -1.029 -1.726
H 2.736 2.260 0.463
H 2.401 0.829 -0.512
H 1.478 2.317 -0.765
H 0.548 -1.744 2.124
H 1.248 -0.216 1.254
H 1.275 -1.963 0.471
H -1.602 0.177 2.075
H -1.140 1.626 0.197
H 0.044 0.488 -1.259
H -0.744 -1.751 -2.128
H -2.252 -1.561 -1.214
H -1.883 -0.468 -2.553

Product (Å), at 65 kJ/mol:
C 2.062 2.507 0.640
O 0.901 1.703 0.778
C -0.362 -0.962 0.381
C 0.666 -1.644 0.886
N -1.414 -0.239 0.972
N -1.743 0.437 -0.317
C -0.849 -0.576 -0.994
C -1.641 -1.627 -1.736
H 2.764 2.343 1.458
H 2.569 2.323 -0.308
H 1.737 3.544 0.665
H 0.809 -1.742 1.952
H 1.166 0.777 0.790
H 1.352 -2.149 0.224
H -1.189 0.397 1.726
H -1.201 1.302 -0.304
H -0.096 -0.114 -1.632
H -0.989 -2.434 -2.068
H -2.409 -2.038 -1.085
H -2.124 -1.185 -2.608

Changing bonds at start, saddle and product (Å; atoms numbered as listed): O2-C3 1.42, 2.37, 2.98; C4-H13 1.09, 1.22, 2.47; O2-H13 2.78, 1.53, 0.96


CC(=O)CNC(N)=O → CC1(O)CN=C(N)O1

Reactant (Å):
N 0.295 -2.042 -2.200
C 0.636 -0.985 -1.389
O 1.080 0.062 -1.815
N 0.425 -1.225 -0.041
C 0.474 -0.063 0.808
C -0.801 0.766 0.749
C -0.703 2.174 1.262
O -1.826 0.290 0.316
H 0.339 -2.966 -1.808
H 0.635 -1.955 -3.140
H -0.367 -1.824 0.140
H 0.623 -0.370 1.846
H 1.325 0.548 0.518
H -1.694 2.590 1.412
H -0.166 2.769 0.522
H -0.131 2.212 2.189

Transition state (Å), 176 kJ/mol above it:
N 0.449 -1.849 -2.144
C 0.418 -0.946 -1.131
O 0.319 0.284 -1.369
N 0.453 -1.440 0.139
C 0.733 -0.266 0.959
C -0.463 0.611 0.695
C -0.533 2.076 0.830
O -1.520 -0.076 0.576
H 0.408 -2.820 -1.904
H 0.138 -1.551 -3.048
H -1.006 -1.048 0.394
H 0.731 -0.545 2.015
H 1.658 0.252 0.714
H -1.404 2.464 0.311
H 0.377 2.520 0.439
H -0.614 2.317 1.892

Product (Å), at 45 kJ/mol:
N 0.478 -1.755 -2.134
C 0.387 -1.101 -0.941
O -0.237 0.102 -1.017
N 0.862 -1.484 0.178
C 0.651 -0.348 1.074
C -0.380 0.539 0.358
C -0.160 2.023 0.426
O -1.687 0.285 0.778
H 0.756 -2.717 -2.050
H -0.272 -1.578 -2.779
H -1.795 -0.666 0.869
H 0.276 -0.664 2.046
H 1.591 0.188 1.228
H -0.925 2.535 -0.153
H 0.821 2.273 0.029
H -0.223 2.349 1.461

Bond lengths, start to saddle to product (Å; atoms in order): N4-H11 1.01, 1.53, 2.86; O3-C6 3.26, 2.23, 1.45; O8-H11 2.57, 1.12, 0.96